Isomers, calculated energies in kcal/mol (gas phase, no zero-point energy; best shapes found; ±0.6 kcal/mol)

isomer,energy
COCCCC([S-])Cl,0.0
CSC(Cl)CCC[O-],16.7
CS[C-](Cl)CCCO,20.9
CSC(Cl)[CH-]CCO,37.9
CSC(Cl)C[CH-]CO,41.6

isomer,energy
N=C(Cl)P(O)CC=O,0.0
OP(Cl)C1=NOCC1,6.8
OP1CCON=C1Cl,33.6
C=CP(O)/C(Cl)=N\O,43.5
C=CP(O)C(Cl)N=O,59.2

isomer,energy
CC(=O)N(C)SC(C)C,0.0
C[C@@H]1C[C@@](C)(O)N(C)S1,9.8
CNC(C)(O)CC(C)=S,12.8
CNSC(C)CC(C)=O,13.0
C=N[C@](C)(O)C[C@@H](C)S,14.4
C/N=C(\C)CC(C)SO,19.8

isomer,energy
C/C([O-])=C(/Cl)CCCO,0.0
CC(=O)C(Cl)CCC[O-],4.7
CC(=O)C(Cl)C[CH-]CO,35.7